Computed barriers and reaction energies (gas phase, no zero-point energy; products apart; machine-learned potential)

reactant: CC(=[CH2:1])[N:2]1C(C)=[C:3]1[OH:4]
product: CC([CH3:1])=[N:2]C(C)=[C:3]=[O:4]
bonds: broken N2–C3, O4–H5; formed C1–H5
reaction energy: -58.3 ± 0.6 kcal/mol
barrier: 14.4 ± 0.6 kcal/mol

reactant: C=C(C)[N:1]1C(C)=[C:2]1O
product: C=C(C)/[N:1]=C(\C)[C:2]O
bonds: broken N1–C2
reaction energy: -12.3 ± 0.6 kcal/mol
barrier: 15.8 ± 0.6 kcal/mol

reactant: C=C(C)[N:1]1C(C)=[C:2]1O
product: C=C(C)/[N:1]=C(/C)[C:2]O
bonds: broken N1–C2
reaction energy: -5.6 ± 0.6 kcal/mol
barrier: 16.2 ± 0.6 kcal/mol

reactant: C[C:2](=[CH2:1])[N:3]1C(O)=[C:4]1C
product: C[C:2]#[CH:1].C[CH:4]1C(O)=[N:3]1
bonds: broken C1–H5, C2–N3; formed C4–H5
reaction energy: -1.1 ± 0.6 kcal/mol
barrier: 38.4 ± 0.6 kcal/mol


reactant: CC1[CH:1]=C(O)[O:2][NH:3]1
product: C[C@@H]1[C@H:1](C(O)=[O:2])[NH:3]1
bonds: broken O2–N3; formed C1–N3
reaction energy: -42.0 ± 0.5 kcal/mol
barrier: 30.0 ± 2.1 kcal/mol

reactant: CC1C=[C:1]([OH:2])[O:3]N1
product: CC(C=[C:1]=[O:2])N[OH:3]
bonds: broken C1–O3, O2–H4; formed O3–H4
reaction energy: 5.4 ± 0.5 kcal/mol
barrier: 53.0 ± 0.5 kcal/mol

reactant: CC1NOC([OH:2])=[CH:1]1
product: CC1NOC(=[O:2])[CH2:1]1
bonds: broken O2–H3; formed C1–H3
reaction energy: -24.3 ± 0.5 kcal/mol
barrier: 55.4 ± 0.5 kcal/mol